Isomers by computed energy, kcal/mol (electronic energies, gas phase; best shapes found; from a machine-learned potential, ±0.7 kcal/mol)

| isomer | energy |
|---|---|
| COC(=O)CCC(=O)SC | 0.0 |
| COC(=O)CCC(=S)OC | 14.9 |
| COC1(OC)CCC(=O)S1 | 20.7 |
| COC1(OC)CCC(=S)O1 | 26.6 |
| COC1(OC)CC=C(S)O1 | 40.1 |
| COC(=CCC(O)=S)OC | 43.2 |
| COC(O)(CC=C=S)OC | 51.2 |